Calculated start, saddle point and product (gas phase, no zero-point energy; from a machine-learned potential, ±0.6 kcal/mol)

C[C@@H]([C@H](N)F)N(C)C → CC(C=N)N(C)C.F (loss of hydrogen fluoride)

21
reactant, positions in Å
C 1.2 -0.7 -1.2
C 0.7 0.2 -0.1
C 0.4 1.6 -0.6
N -0.1 2.4 0.4
F -0.5 1.5 -1.7
N -0.5 -0.3 0.7
C -1.5 -0.9 -0.2
C -0.1 -1.2 1.7
H 0.5 -0.8 -2.0
H 1.4 -1.7 -0.8
H 2.1 -0.3 -1.6
H 1.4 0.3 0.7
H 1.3 2.0 -1.1
H -0.4 3.3 0.0
H -0.9 2.0 0.9
H -2.4 -1.1 0.4
H -1.8 -0.2 -1.0
H -1.2 -1.9 -0.6
H -1.0 -1.5 2.3
H 0.3 -2.1 1.3
H 0.6 -0.7 2.4

21
transition state, 40.2 kcal/mol above the reactant
C 1.3 -0.7 -1.1
C 0.8 0.2 0.1
C 0.5 1.5 -0.4
N -0.4 2.3 0.1
F -0.9 2.1 -2.2
N -0.4 -0.3 0.8
C -1.4 -0.7 -0.1
C -0.0 -1.3 1.8
H 0.6 -0.7 -1.9
H 1.4 -1.7 -0.7
H 2.2 -0.3 -1.4
H 1.6 0.3 0.8
H 1.0 1.9 -1.3
H -0.8 2.9 -0.6
H -1.0 1.8 0.8
H -2.4 -0.8 0.5
H -1.6 0.0 -0.8
H -1.2 -1.7 -0.6
H -0.9 -1.6 2.4
H 0.3 -2.3 1.3
H 0.7 -1.0 2.5

21
product, 3.8 kcal/mol relative to the reactant
C 1.3 -0.9 -1.1
C 0.8 0.0 0.0
C 0.4 1.4 -0.6
N -0.5 2.1 -0.2
F -0.9 4.4 -1.5
N -0.4 -0.4 0.8
C -1.4 -1.0 -0.0
C 0.0 -1.4 1.8
H 0.6 -1.0 -1.9
H 1.5 -1.9 -0.7
H 2.2 -0.5 -1.5
H 1.6 0.2 0.7
H 1.1 1.8 -1.3
H -0.8 3.6 -1.0
H -1.1 1.7 0.5
H -2.3 -1.2 0.6
H -1.7 -0.3 -0.8
H -1.2 -2.0 -0.5
H -0.8 -1.6 2.4
H 0.4 -2.3 1.4
H 0.8 -0.9 2.5

Bond lengths, start to saddle to product (Å; atoms in order): C3-F5 1.42, 2.30, 3.42; N4-H14 1.01, 1.04, 1.66; F5-H14 2.55, 1.78, 0.95


CCC(S)OC(=S)Cl → CCC=S.O=C(S)Cl

15
reactant, positions in Å
C 0.5 2.0 0.1
C -0.7 1.1 -0.2
C -0.4 -0.3 -0.4
S 0.9 -0.6 -1.6
O 0.0 -0.8 0.9
C -0.0 -2.1 1.2
S -0.6 -3.3 0.3
Cl 0.5 -2.3 2.9
H 1.3 2.0 -0.7
H 0.2 3.0 0.3
H 1.0 1.6 1.0
H -1.1 1.5 -1.2
H -1.5 1.2 0.5
H -1.2 -0.9 -0.7
H 0.7 -1.9 -1.7

15
transition state, 22.6 kcal/mol above the reactant
C 0.6 2.1 -0.3
C -0.6 1.2 -0.3
C -0.4 -0.2 -0.6
S 0.9 -0.8 -1.4
O -0.1 -0.9 1.4
C -0.2 -2.1 1.5
S -0.2 -3.3 0.3
Cl -0.1 -2.7 3.1
H 1.1 2.1 -1.4
H 0.4 3.1 -0.1
H 1.4 1.8 0.3
H -1.4 1.6 -1.0
H -1.1 1.3 0.7
H -1.2 -0.8 -0.5
H 0.5 -2.1 -1.0

15
product, 2.6 kcal/mol relative to the reactant
C 0.8 2.4 -0.8
C -0.4 1.5 -0.4
C -0.3 0.0 -0.8
S 0.9 -0.7 -1.6
O -0.5 -1.3 1.9
C -0.4 -2.5 1.9
S 0.0 -3.6 0.7
Cl -0.8 -3.4 3.4
H 0.9 2.4 -1.8
H 0.6 3.4 -0.4
H 1.7 2.0 -0.3
H -1.3 1.9 -0.9
H -0.6 1.5 0.7
H -1.1 -0.6 -0.5
H 0.3 -2.7 -0.2

Changing bonds at start, saddle and product (Å; atoms numbered as listed): C3-O5 1.45, 2.08, 3.05; S4-H15 1.34, 1.49, 2.50; S7-H15 2.79, 1.85, 1.35


C/C=C(/C)NNP → CCC(C)=N.N=P

18
reactant, positions in Å
C -0.3 1.4 -1.6
C -1.0 0.3 -0.8
C -0.4 -0.7 -0.2
C -1.2 -1.8 0.5
N 1.0 -0.9 -0.1
N 1.8 0.2 0.3
P 1.5 1.3 1.6
H 0.6 1.0 -2.1
H -1.0 1.7 -2.4
H -0.0 2.2 -1.0
H -2.1 0.3 -0.8
H -0.9 -2.8 0.2
H -2.2 -1.7 0.4
H -1.0 -1.8 1.6
H 1.3 -1.6 0.5
H 2.2 0.7 -0.5
H 1.4 0.3 2.6
H 0.1 1.4 1.5

18
transition state, 27.2 kcal/mol above the reactant
C -0.4 1.5 -1.5
C -0.9 0.5 -0.5
C -0.3 -0.8 -0.3
C -1.0 -1.8 0.6
N 0.9 -0.9 -0.7
N 2.0 0.0 0.6
P 1.2 1.2 1.5
H 0.5 1.1 -1.9
H -1.1 1.7 -2.2
H -0.1 2.5 -1.0
H -1.9 0.6 -0.1
H -0.7 -2.8 0.3
H -2.1 -1.7 0.5
H -0.7 -1.7 1.6
H 1.3 -1.8 -0.4
H 2.5 0.5 -0.1
H 0.7 0.3 2.5
H -0.1 1.1 0.8

18
product, -11.1 kcal/mol relative to the reactant
C -0.3 1.7 -1.1
C -1.0 0.6 -0.4
C -0.4 -0.8 -0.6
C -1.1 -1.9 0.1
N 0.6 -0.9 -1.3
N 2.1 -0.1 1.4
P 2.3 1.4 2.0
H 0.7 1.8 -0.8
H -0.2 1.5 -2.2
H -0.8 2.6 -1.0
H -2.1 0.5 -0.7
H -0.7 -2.9 -0.1
H -2.2 -1.9 -0.1
H -1.0 -1.8 1.2
H 0.9 -1.9 -1.3
H 2.0 -0.1 0.4
H 2.3 1.1 3.4
H -1.1 0.8 0.7

Changing bonds at start, saddle and product (Å; atoms numbered as listed): N5-N6 1.41, 1.95, 3.22; P7-H18 1.42, 1.56, 3.66; C2-H18 2.80, 1.56, 1.09